Calculated relative energies of isomers, kJ/mol (gas phase, electronic energies; best shapes found)

isomer,energy
N#C/N=N/C(=O)CN,0
N#C/N=[NH+]/C([O-])=C/N,5 ± 9
N#CN/N=C(/[O-])C=[NH2+],28 ± 2